Computed reactions, easiest found (electronic energies, gas phase; products apart; from a machine-learned potential)

Reactions of C=NC(=C=O)SBr

| product | barrier (kJ/mol) | reaction energy (kJ/mol) | kind |
|---|---|---|---|
| O=C1S/C1=N\CBr | 116 ± 2 | 24 ± 2 |  |
| O=C1CN=C1SBr | 142 ± 2 | 11 ± 2 | ring closure (ring of 4) |
| C=NC(=S)C(=O)Br | 142 ± 9 | -21 ± 2 | [1,3] shift of a group |

Reactions of C=C1NCCC1(O)CO

| product | barrier (kJ/mol) | reaction energy (kJ/mol) | kind |
|---|---|---|---|
| C=O.CC1=C(O)CCN1 | 170 ± 3 | 104 ± 3 | loss of formaldehyde |
| CC1=NCCC1(O)CO | 271 ± 3 | -27 ± 3 | [1,3] hydrogen shift |
| C=C1NCC=C1CO.O | 274 ± 3 | 53 ± 3 | loss of water |
| C=C1NCC/C1=C/O.O | 321 ± 3 | 49 ± 3 | loss of water |
| C=C(NCC)C(=O)CO | 356 ± 3 | 5 ± 3 |  |
| C=NC(=C)C(C)(O)CO | 468 ± 3 | 60 ± 3 |  |